Calculated reactions, lowest barriers found (gas phase, electronic energies; reactants and products apart; machine-learned potential)

reaction, barrier, reaction energy (kJ/mol)
CO[C@H]1C[C@H](C)N1O >> C/C=N/O.C=COC  220 ± 9  38 ± 2
CO[C@H]1C[C@H](C)N1O >> CC(CC=O)N(C)O  291 ± 2  -65 ± 2
C=CSN.OCP1CC1 >> CC=S=N.OCP1CC1  154 ± 3  74 ± 3
C=CSN.OCP1CC1 >> NSCCOCP1CC1  222 ± 3  -60 ± 3
C=CSN.OCP1CC1 >> NSC(CO)CP1CC1  297 ± 3  -121 ± 3